Computed reactant, transition state and product (electronic energies, gas phase; machine-learned potential, ±0.04 eV)

CC#CCC(=O)O/N=C/OC(C)=O → CC#CCC(=O)O.CC(=O)OC#N

22
reactant, positions in Å
C 2.9 0.2 -1.6
C 2.1 -0.9 -0.9
O 2.6 -1.9 -0.5
O 0.8 -0.6 -1.0
N -0.0 -1.7 -0.5
C -0.9 -1.2 0.2
C 2.4 1.6 -1.4
C 2.0 2.7 -1.2
C 1.4 4.0 -0.9
O -1.9 -2.1 0.7
C -2.7 -1.6 1.7
C -3.7 -2.6 2.1
O -2.5 -0.5 2.2
H 2.9 -0.0 -2.7
H 3.9 0.1 -1.2
H -1.0 -0.2 0.5
H 2.0 4.6 -0.2
H 1.4 4.6 -1.9
H 0.4 3.9 -0.5
H -3.2 -3.4 2.6
H -4.4 -2.2 2.7
H -4.1 -3.1 1.2

22
transition state, 1.93 eV above the reactant
C 2.5 0.6 -1.4
C 1.4 -0.3 -1.0
O 1.0 -0.3 0.2
O 0.8 -1.0 -1.9
N -0.6 -2.1 -1.5
C -0.9 -1.9 -0.3
C 2.1 2.0 -1.2
C 1.8 3.1 -1.0
C 1.4 4.5 -0.7
O -1.9 -2.5 0.3
C -2.1 -2.2 1.6
C -3.2 -3.0 2.2
O -1.4 -1.4 2.2
H 2.7 0.4 -2.5
H 3.4 0.3 -0.8
H 0.1 -1.0 0.2
H 2.0 4.9 0.0
H 1.4 5.1 -1.6
H 0.4 4.5 -0.3
H -2.8 -4.0 2.4
H -3.6 -2.5 3.1
H -4.0 -3.2 1.4

22
product, -1.19 eV relative to the reactant
C 3.0 0.9 -2.0
C 1.9 -0.1 -1.6
O 1.6 0.1 -0.3
O 1.4 -0.9 -2.3
N -0.5 -1.7 0.7
C -1.4 -2.3 0.9
C 2.6 2.3 -1.8
C 2.3 3.4 -1.6
C 2.0 4.8 -1.3
O -2.5 -3.0 1.2
C -3.1 -2.8 2.4
C -4.2 -3.7 2.6
O -2.7 -2.0 3.2
H 3.2 0.7 -3.1
H 3.9 0.6 -1.5
H 0.9 -0.6 -0.0
H 2.6 5.3 -0.6
H 2.0 5.4 -2.3
H 0.9 4.9 -0.9
H -3.9 -4.8 2.5
H -4.7 -3.6 3.5
H -5.0 -3.5 1.8

Changing bonds at start, saddle and product (Å; atoms numbered as listed): O4–N5 1.43, 1.85, 3.58; C6–H16 1.08, 1.40, 3.06; O3–H16 4.09, 1.16, 0.98